Loss of ethanol: 6 computed examples (electronic energies, gas phase; products apart; closed-shell steps only; ±0.6 kcal/mol)

(reaction energy, barrier; kcal/mol)
CCCC(S)(OC)OCC>>CCCC(=S)OC.CCO  4  36
CCOC(=N)C#N>>CCO.N#CC#N  19  68
C=C(OCC)C(C)(C)F>>C#CC(C)(C)F.CCO  37  81
COP(C)CCO>>C=POC.CCO  25  90
C[C@@H](N)[C@H](N)CCO>>CC(N)C=N.CCO  20  104
C=CCC[C@@](F)(CO)[C@H](C)O>>C=CC/C=C(\F)CO.CCO  27  112